Reactions found by calculation (gas phase, electronic energies; products apart)

CNN/C(=C/C1=[CH:2]S1)[OH:1]>>CNNC(/C=C1/S[CH2:2]1)=[O:1]
broken O1–H3; formed C2–H3
barrier 8 ± 1 kcal/mol; ΔE = -42 ± 1 kcal/mol

CNN/C(=C/C1=[CH:2][S:3]1)[OH:1]>>CNNc1cc([S-:3])[cH:2][oH+:1]1
broken C2–S3; formed O1–C2
barrier 29 ± 1 kcal/mol; ΔE = 24 ± 1 kcal/mol

---

C[C@H:1]([NH2:2])[C@@H:3]1SCCCC1=[S:4]>>C1CS[CH:3]=C([SH:4])C1.C[CH:1]=[NH:2]
broken C1–C3, N2–H5; formed S4–H5
barrier 31 ± 1 kcal/mol; ΔE = 20 ± 1 kcal/mol

N[C@@H:2]([CH3:1])[C@@H:3]1SCCCC1=[S:4]>>C1CS[CH:3]=C([SH:4])C1.N[CH:2]=[CH2:1]
broken C1–H5, C2–C3; formed S4–H5
barrier 36 ± 1 kcal/mol; ΔE = 23 ± 1 kcal/mol

C[C@H](N)[C@@H]1SC[CH2:1][CH2:2][C:3]1=S>>C[C@H](N)[C@H](SC[CH:1]=[CH2:2])[CH:3]=S
broken C1–H4, C2–C3; formed C3–H4
barrier 68 ± 1 kcal/mol; ΔE = 27 ± 1 kcal/mol

S=C1CCCS[C@H]1[C@H:2]([CH3:1])[NH2:3]>>S=C1CCCSC1[CH:2]=[CH2:1].[NH3:3]
broken C1–H4, C2–N3; formed N3–H4
barrier 74 ± 1 kcal/mol; ΔE = 19 ± 1 kcal/mol

C[C@H](N)[C@H]1C(=S)C[CH2:3][CH2:2][S:1]1>>C[C@H](N)[C@@H](C(=S)C[CH:3]=[CH2:2])[SH:1]
broken S1–C2, C3–H4; formed S1–H4
barrier 82 ± 2 kcal/mol; ΔE = 22 ± 1 kcal/mol

---

CCC(N)(N)C[CH:1]([NH2:2])[NH:3]C>>CCC(N)(N)C[CH:1]=[NH:2].C[NH2:3]
broken C1–N3, N2–H4; formed N3–H4
barrier 53 ± 1 kcal/mol; ΔE = 17 ± 1 kcal/mol

CC[C:1](CC(N)NC)([NH2:2])[NH2:3]>>CC[C:1](CC(N)NC)=[NH:3].[NH3:2]
broken C1–N2, N3–H4; formed N2–H4
barrier 55 ± 1 kcal/mol; ΔE = 10 ± 1 kcal/mol

CCC(N)(N)C[CH:1]([NH2:2])[NH:3]C>>CCC(N)(N)C/[CH:1]=[N:3]/C.[NH3:2]
broken C1–N2, N3–H4; formed N2–H4
barrier 59 ± 1 kcal/mol; ΔE = 9 ± 1 kcal/mol

CCC(N)(N)[CH2:1][CH:2](NC)[NH2:3]>>CCC(N)(N)/[CH:1]=[CH:2]/NC.[NH3:3]
broken C1–H4, C2–N3; formed N3–H4
barrier 72 ± 1 kcal/mol; ΔE = 13 ± 1 kcal/mol

CNC(N)C[C:3](N)([CH2:2][CH3:1])[NH2:4]>>CNC(N)C[C-:3](N)[NH3+:4].[CH2:1]=[CH2:2]
broken C1–H5, C2–C3; formed N4–H5
barrier 92 ± 1 kcal/mol; ΔE = 81 ± 1 kcal/mol